Lowest calculated barriers found (gas phase, electronic energies; products apart; from a machine-learned potential, ±0.6 kcal/mol)

CC1=C(CF)C(=O)N1
- CC(=N)C(=C=O)CF: energy change -6 kcal/mol, barrier 10 kcal/mol  (ring opening)
- CC#CCF.N=C=O: energy change 12 kcal/mol, barrier 50 kcal/mol  (retro-[2+2] cycloaddition)
- C=C(N)C(=C=O)CF: energy change -1 kcal/mol, barrier 68 kcal/mol